Calculated reactions (electronic energies, gas phase; ±2 kJ/mol)

{
  "reactant": "C[C@@H]1CC[C@@]1(C)Br",
  "reactions_kj_mol": [
    {
      "product": "Br.CC1=C(C)CC1",
      "barrier": 208,
      "type": "loss of hydrogen bromide"
    },
    {
      "product": "Br.CC1=CCC1C",
      "barrier": 214,
      "type": "loss of hydrogen bromide"
    },
    {
      "product": "Br.C=C1CCC1C",
      "barrier": 245,
      "type": "loss of hydrogen bromide"
    }
  ]
}

* * *

{
  "reactant": "C=NCOCCBr",
  "reactions_kj_mol": [
    {
      "product": "C=NC.O=CCBr",
      "barrier": 190
    },
    {
      "product": "BrCN1CCOC1",
      "barrier": 243
    },
    {
      "product": "Br.C=COCN=C",
      "barrier": 250,
      "type": "loss of hydrogen bromide"
    },
    {
      "product": "[CH2-]/[NH+]=C\\OCCBr",
      "barrier": 284,
      "type": "[1,2] hydrogen shift"
    },
    {
      "product": "C=CBr.C=NCO",
      "barrier": 305
    }
  ]
}

* * *

{
  "reactant": "O=C(F)[SiH]1CCC1",
  "reactions_kj_mol": [
    {
      "product": "F[SiH]1CCC1.[C-]#[O+]",
      "barrier": 61,
      "type": "loss of carbon monoxide"
    },
    {
      "product": "OC(F)=[Si]1CCC1",
      "barrier": 291,
      "type": "[1,3] hydrogen shift"
    }
  ]
}